Ring opening, calculated (gas phase, electronic energies; closed-shell steps only; from a machine-learned potential)

(barrier, reaction energy; eV)
CC(=O)C1=CON1N=O | CC(=O)/C(C=O)=N\N=O | 0.23 ± 0.03 | -2.01 ± 0.03
C#CN1OC=C1C(S)C(C)=O | C#C/N=C(/C=O)C(S)C(C)=O | 0.48 ± 0.09 | -2.77 ± 0.03
C#CN1NS1 | C#C/N=[NH+]/[S-] | 0.87 ± 0.09 | -0.91 ± 0.02
C=CN(C)C1=CCO1 | C=CC(=O)N(C)C=C | 0.92 ± 0.02 | -1.56 ± 0.02
CSC1=C([C]N)C1 | C=C([C]N)[C]SC | 1.06 ± 0.02 | 0.60 ± 0.02
COC1C=NN1 | CO/C=C/N=N | 1.24 ± 0.02 | -0.52 ± 0.02
ClC1=CCSC=C1 | C=C/C(Cl)=C\C=S | 1.25 ± 0.02 | 0.70 ± 0.02
FC1=C(F)C(=S)C1 | C=C(F)C(F)=C=S | 1.28 ± 0.02 | 0.23 ± 0.02
CC1=N[C@H]2[C@H](F)[C@@H]12 | CC1=CC(F)C=N1 | 1.28 ± 0.09 | -1.68 ± 0.02
CC1=C[C@H](S)[C@@H]1C | C/C=C(C)\C=C\S | 1.45 ± 0.02 | -0.38 ± 0.02
CPC1C=C(N)C1 | C=C(N)/C=C\PC | 1.48 ± 0.02 | -0.33 ± 0.02
CC1=C[C@H](C)[C@]1(C)N | C/C=C/C(C)=C(/C)N | 1.60 ± 0.02 | -0.46 ± 0.02
CC1=C(F)CCC=N1 | C=C/N=C(/C)C(=C)F | 2.23 ± 0.02 | 0.92 ± 0.02
CC1=CC(C)(C=O)CN1 | C=[NH+]/C(C)=C\C(C)=C\[O-] | 2.98 ± 0.09 | 1.31 ± 0.03